Loss of acetylene, calculated reaction energy and barrier (gas phase, no zero-point energy; products apart; closed-shell steps only; from a machine-learned potential)

reaction energy, barrier in kcal/mol
C#C[C@H](C=C)O[C@@](C)([SiH3])SC | C#C.C=C=COC(C)([SiH3])SC | 38.2 ± 0.8 | 73.6 ± 0.8
C=CS/C(C)=C(/O)F | C#C.CC(=S)C(O)F | 32.9 ± 0.6 | 68.7 ± 0.6
C=CC1(Cl)C=CC=N1 | C#C.ClC1=CCC=N1 | 38.1 ± 0.6 | 70.1 ± 0.6
C#CC(N)/C=C(\O)BC | C#C.CBC(=O)/C=C\N | 9.3 ± 0.6 | 48.6 ± 0.7
C#C[Si](O)(C#CC)OCC | C#C.CC#C[Si](=O)OCC | 49.5 ± 0.7 | 63.5 ± 0.7
C#CC1(S)CCN1 | C#C.S=C1CCN1 | 4.4 ± 0.5 | 64.1 ± 0.5
C=CO/C(=C/CO)OC | C#C.COC(=O)CCO | -0.9 ± 0.4 | 49.0 ± 0.4